[R]CN with ozone (addition): computed barriers against R (electronic energies, gas phase; relative to separate molecules; lowest routes found; machine-learned potential, ±0.7 kcal/mol)

R = oxiranyl: NCC1CO1.O=[O+][O-] → OOONCC1CO1

R,barrier / kcal/mol,reaction energy / kcal/mol
propynyl,22,-17
oxiranyl,21,-16
acetoxy,28,-13
4-(trifluoromethyl)phenyl,19,-17
phenyl,18,-18
phenoxy,26,-15